Easiest calculated reactions found for CC#N, by partner (gas phase, no zero-point energy; reactants and products apart; closed-shell steps only; from a machine-learned potential)

- furan → CC1=N[C@H]2C=C[C@@H]1O2 (barrier 36.0 ± 0.6 kcal/mol, reaction energy 16.4 ± 0.6 kcal/mol)
- nitrone → CC1=NCN(C)O1 (barrier 15.1 ± 0.5 kcal/mol, reaction energy -22.7 ± 0.5 kcal/mol)
- trimethylphosphine → C=C=N[PH](C)(C)C (barrier 40.5 ± 0.5 kcal/mol, reaction energy 38.0 ± 0.5 kcal/mol)
- hydrogen fluoride → CC(=N)F (barrier 46.9 ± 0.3 kcal/mol, reaction energy -3.5 ± 0.3 kcal/mol)
- formic acid → CC(=N)OC=O (barrier 22.6 ± 0.4 kcal/mol, reaction energy 0.0 ± 0.4 kcal/mol)
- hydrazine → C=C=N.NN (barrier 45.6 ± 0.4 kcal/mol, reaction energy 27.9 ± 0.3 kcal/mol)